Computed reactions, easiest found (gas phase, no zero-point energy; reactants and products apart)

COC12[CH-][S+]1N2CO

| product | barrier (kJ/mol) | reaction energy (kJ/mol) | kind |
|---|---|---|---|
| CO/C(C=S)=N\CO | 105 ± 9 | -49 ± 2 |  |
| CO/C(C=S)=N/CO | 153 ± 9 | -74 ± 2 |  |
| C=O.COC12[CH-][S+]1N2 | 217 ± 2 | 87 ± 2 | loss of formaldehyde |


C/C(N)=C\O.C=C=C(O)[SiH3]

| product | barrier (kJ/mol) | reaction energy (kJ/mol) | kind |
|---|---|---|---|
| CC(N)(C=O)C/C=C(/O)[SiH3] | 86 ± 3 | -192 ± 3 | addition |


NCC(N)(F)C=C=O

| product | barrier (kJ/mol) | reaction energy (kJ/mol) | kind |
|---|---|---|---|
| F.NCC(N)=C=C=O | 191 ± 2 | 69 ± 2 | loss of hydrogen fluoride |
| NC1(F)CNC(=O)C1 | 207 ± 2 | -140 ± 2 |  |
| C#CO.N=C(F)CN | 231 ± 2 | 213 ± 2 |  |
| NC1(F)C=C([O-])C[NH2+]1 | 287 ± 3 | 57 ± 2 |  |
| NCC1(F)CC(=O)N1 | 299 ± 2 | -56 ± 2 |  |


CC1=C(C=C=O)OC1

| product | barrier (kJ/mol) | reaction energy (kJ/mol) | kind |
|---|---|---|---|
| C=C(C)C(=O)C=C=O | 105 ± 1 | -131 ± 1 | ring opening |
| CC12COC1=CC2=O | 149 ± 1 | 116 ± 1 | ring closure (ring of 4) |
| C=C1CO/C1=C/C=O | 165 ± 2 | -31 ± 1 | [1,5] hydrogen shift |
| C=C1COC12C=C2O | 280 ± 1 | 152 ± 2 |  |
| CC1=CO/C1=C\[C]O | 317 ± 2 | 228 ± 1 | [1,6] hydrogen shift |
| CC1=CO/C1=C/C=O | 342 ± 1 | 0 ± 1 | [1,5] hydrogen shift |